Computed activation energies (electronic energies, gas phase; relative to separate molecules; closed-shell steps only)

From C=CC(=N)SC.CNC=C=NN

| product | barrier (kcal/mol) | kind |
|---|---|---|
| CN[C@@H]1[C]N(N)C[C@H]1C(=N)SC | 23.0 ± 0.9 | [3+2] cycloaddition |
| C=C=C(NC(/C=N\N)NC)SC | 47.5 ± 0.8 | addition |
| C=CC(=N)SC.CNCC#[N+][NH-] | 49.9 ± 0.8 |  |

From ClCCl.O=C=CCCCl

| product | barrier (kcal/mol) | kind |
|---|---|---|
| O=CC(CCCl)C(Cl)Cl | 61.5 ± 2.1 | addition |
| O=C(CCCCl)C(Cl)Cl | 61.8 ± 0.6 | addition |
| O=C(Cl)C(CCl)CCCl | 64.7 ± 2.1 |  |

From C/N=C1\CN(CCl)C1(C)N

| product | barrier (kcal/mol) | kind |
|---|---|---|
| C=NC/C(=N\C)C(C)=[NH2+].[Cl-] | 15.9 ± 0.7 | loss of chloride |
| CN/C(C/N=C/Cl)=C(/C)N | 43.8 ± 0.7 |  |
| CNC1(C(C)=N)CN1CCl | 50.1 ± 0.8 |  |